Easiest reactions found, calculated (gas phase, electronic energies; products apart; machine-learned potential)

{"reactant": "CCC(CNC)C(C)=O", "reactions_kj_mol": [{"product": "C=NC.CC/C=C(\\C)O", "barrier": 188, "reaction_energy": 128, "error": 3}, {"product": "CC[C@H]1CN(C)[C@@]1(C)O", "barrier": 191, "reaction_energy": 42, "error": 3}, {"product": "C=NC[C@H](CC)[C@H](C)O", "barrier": 231, "reaction_energy": 39, "error": 3}, {"product": "CC[C@H]1CNC[C@@]1(C)O", "barrier": 326, "reaction_energy": -13, "error": 3}]}

* * *

{"reactant": "C=C(OC)OC(=C)OC#CC", "reactions_kj_mol": [{"product": "C#COC(=C)OC.CC=C=O", "barrier": 222, "reaction_energy": 61, "error": 2}, {"product": "C#COC.CC#COC(C)=O", "barrier": 223, "reaction_energy": 69, "error": 2}, {"product": "C=C(OC)OC(=O)CC#CC", "barrier": 263, "reaction_energy": -184, "error": 2, "type": "[1,3] shift of a group"}]}

* * *

{"reactant": "CC1(C)CN=CC(N)=N1", "reactions_kj_mol": [{"product": "CC1(C)CN=CC(=N)N1", "barrier": 200, "reaction_energy": 0, "error": 3, "type": "[1,3] hydrogen shift"}, {"product": "CC1(C)C=NC=C(N)N1", "barrier": 214, "reaction_energy": 30, "error": 3, "type": "[1,5] hydrogen shift"}, {"product": "CC1=NC(N)=CN(C)C1", "barrier": 281, "reaction_energy": 61, "error": 3, "type": "[1,5] shift of a group"}, {"product": "CC1(C)C=N[C@H]2[C@H](N)N21", "barrier": 289, "reaction_energy": 105, "error": 3}, {"product": "CC12CNC=C(N)N1C2", "barrier": 307, "reaction_energy": 126, "error": 9}, {"product": "CC1(C)CN[C]C(N)=N1", "barrier": 332, "reaction_energy": 130, "error": 3, "type": "[1,2] hydrogen shift"}, {"product": "C=NCC(C)(C)N=C=N", "barrier": 423, "reaction_energy": 91, "error": 3}]}